Loss of hydrogen bromide, calculated (gas phase, electronic energies; products apart; closed-shell steps only; machine-learned potential)

barrier, reaction energy in kcal/mol
CCC1(Br)COC(=O)O1 | Br.C/C=C1/COC(=O)O1 | 42.3 ± 0.6 | 19.6 ± 0.7
O=C1CS[SiH](CCBr)C(=S)O1 | Br.C=C[SiH]1SCC(=O)OC1=S | 59.1 ± 0.8 | 21.2 ± 0.8
C[C@H]1PO[C@@](Br)(C[SiH3])N=C1Cl | Br.CC1=C(Cl)N=C(C[SiH3])OP1 | 19.0 ± 0.8 | 7.9 ± 0.8
C[C@]1(C(Cl)Cl)C[C@@H]1Br | Br.CC1(C(Cl)Cl)C=C1 | 77.3 ± 2.1 | 42.3 ± 0.6
FC(Br)CB1NO1 | Br.F/C=C/B1NO1 | 52.2 ± 0.5 | 17.0 ± 0.5
OCONC(=S)Br | Br.OCON=C=S | 33.2 ± 0.5 | 16.4 ± 0.5